[1,3] shift of a group, calculated barrier and reaction energy (gas phase, no zero-point energy; closed-shell steps only; machine-learned potential)

barrier, reaction energy in kcal/mol
- C[C+](C)C(C)C(F)(F)F → CC([C+](F)F)C(C)(C)F: 17 ± 1, +15 ± 1
- C/C(=C\[O-])C(=O)O → CC(=C=O)C([O-])O: 56 ± 1, +45 ± 1
- N#CC1(Cl)OCCC1=C=O → N#CC1=C(C(=O)Cl)CCO1: 23 ± 1, -19 ± 1
- O=CSCOCOCl → S=COCOCOCl: 52 ± 1, +10 ± 1
- C=C(Br)C(O)F → OC/C(Br)=C\F: 85 ± 1, +11 ± 1
- CCC(C)(S)C(Cl)=C=O → CCC(=O)/C(Cl)=C(\C)S: 68 ± 1, -14 ± 1
- C=C=C1OCCCC1=C → C=C1CCCC(=C)C1=O: 75 ± 1, -38 ± 1
- CN(CF)/C(N)=C/O → CC(O)/C(N)=N/CF: 81 ± 2, -19 ± 1
- CN(OC(Cl)=C=O)C1=CNO1 → CN(C(=O)C(=O)Cl)C1=CNO1: 4 ± 1, -82 ± 1
- NNN=C=C=C=O → N#CC(=C=O)NN: 25 ± 1, -33 ± 1
- C=C(C(C)Br)N(C=O)C(=O)F → CC(Br)/C(CC=O)=N/C(=O)F: 62 ± 1, +7 ± 1
- CC/C(CO)=C(/C)N → C=C(CC)C(C)(N)O: 56 ± 1, -2 ± 1
- CO/N=C(\C)OC → CON(C)C(C)=O: 59 ± 1, -12 ± 1
- O=CC(=O)N1CC1 → O=CC1=NCCO1: 44 ± 1, -17 ± 1
- CC=C=C=C(Cl)CF → C/C=C(\C#CCl)CF: 84 ± 1, -4 ± 1